Isomers by computed energy, eV (electronic energies, gas phase; best shapes found; machine-learned potential, ±0.03 eV)

isomer,energy
S=C1CCCOC1Cl,0.00
SC1=CCCOC1Cl,0.02
SC1=C(Cl)OCCC1,0.12
O=CC(=S)CCCCl,0.17
O=CCC/C(S)=C/Cl,0.22
O=CCC/C(S)=C\Cl,0.24
C=CCC(=S)C(O)Cl,0.47

---

isomer,energy
CC#C/C(=C\C)CC=S,0.00
C=CSC(=C)C#CCC,0.30
C=CSC(C)=C=C=CC,0.51

---

isomer,energy
CC(=O)[C@@H]1CC[C@H](N)C1,0.00
C/C(O)=C1\CCC(N)C1,0.39
C/C(O)=C(/C)CCC=N,0.94
C[C@@H](O)[C@]12CC[C@H](C1)N2,1.07

---

isomer,energy
CC1=CC(=S)[C@@H](C)[C@@H]1C,0.00
CC1=CC(=S)CCC1C,0.03
CC1=C(C)CCC(S)=C1,0.27
CC1=CCC(S)=CC1C,0.33
C[C@@H]1C=C(S)C=C[C@@H]1C,0.46
CC1=C[C@@]2(S)C[C@H]2[C@@H]1C,0.82
C[C@@H]1[C@@H](C)[C@@H]2S[C@@]23C[C@@H]13,1.66

---

isomer,energy
CC/[N+]([O-])=C(\CN)CS,0.00
C=C(CN)N(CC)OS,1.08
CCN(OS)C1(C)CN1,1.49
CC/[N+](O[S-])=C(/C)CN,1.56

---

isomer,energy
C=C(Cl)/C=N/C,0.00
C=CC(Cl)N=C,0.13
C=C(Cl)/C=N\C,0.19
C/N=C1/CC1Cl,0.96
C/N=C1\CC1Cl,0.97
C=C1C(Cl)N1C,1.14
[CH2-][N+]1=C(C)C1Cl,2.29
CN1C=C1CCl,2.46

---

isomer,energy
C=CN(CS)C(C)=N,0.00
C=CN(C[S-])C(C)=[NH2+],0.59
C/C=[N+](\C[S-])C(C)=N,1.16
C=C[NH+](CS)C(=C)[NH-],2.49

---

isomer,energy
C[C@H]1N[Si@@H]2CN[C@@]1(C)[C@H]2F,0.00
CC(=N)[C@@]1(C)NC[SiH2][C@@H]1F,0.87
CC(=N)/C(C)=N/C[SiH2]CF,1.17
C/C(N)=C(\C)C(F)[SiH2]C=N,1.37

---

isomer,energy
CC1=C(O)C(=S)C(C#N)NC1,0.00
C[C@@]12CN[C@H](C#N)[C@@H](S1)C2=O,0.11
CC1=C(O)[C@@H]2S[C@]2(C#N)NC1,0.48
C[C@@]12CN[C@@H](C1=N)C(=S)C2=O,0.57

---

isomer,energy
CC(C)C(=O)C(N)Br,0.00
CC(C)C(N)C(=O)Br,0.01
C[C@@H](Br)[C@](C)(O)C=N,0.43
CC(C)=C(O)C(N)Br,0.49
CC(C)/C(O)=C(\N)Br,0.50
CC1(C)O[C@@H]1[C@H](N)Br,0.99